Calculated reactions, lowest barriers found (gas phase, no zero-point energy; products apart; closed-shell steps only; machine-learned potential, ±3 kJ/mol)

{"reactant": "C/C=C(\\Br)C(N)(CC)NO", "reactions_kj_mol": [{"product": "CC/C(N)=C(\\Br)CC.N=O", "barrier": 219, "reaction_energy": 125}, {"product": "C/C=C(\\Br)C([NH3+])(CC)[N-]O", "barrier": 229, "reaction_energy": 220, "type": "[1,3] hydrogen shift"}, {"product": "C/C=C(Br)/C(CC)=N\\O.N", "barrier": 238, "reaction_energy": 21, "type": "loss of ammonia"}, {"product": "CC[C@]1(N)N(O)[C@@]1(Br)CC", "barrier": 280, "reaction_energy": 40}, {"product": "C=C/C(Br)=C(\\CC)NO.N", "barrier": 308, "reaction_energy": 68, "type": "loss of ammonia"}]}